Computed reactions and barriers (gas phase, no zero-point energy; reactants and products apart; closed-shell steps only; from a machine-learned potential)

reactant: C=C1C[C:4](=[S:5])[O:6]1.C[C@@]1(F)[O:1][C@@H:2]1[SH:3]
product: C=C(C[C:4][S:5][O:1]C(C)(F)[CH:2]=[S:3])[OH:6]
bonds: broken O1–C2, S3–H7, C4–O6; formed O1–S5, H7–O6
barrier: 1.77 ± 0.04 eV
reaction energy: 0.37 ± 0.04 eV

reactant: C=C1C[C:2](=S)[O:3]1.C[C@@]1(F)O[C@@H]1[SH:1]
product: C=C(C[C:2](=S)[S:1][C@H]1O[C@@]1(C)F)[OH:3]
bonds: broken S1–H4, C2–O3; formed S1–C2, H4–O3
barrier: 1.96 ± 0.04 eV
reaction energy: -1.14 ± 0.04 eV

reactant: CC1=C(CS)/C(=[C:1](\[OH:2])[Br:3])CC1
product: CC1=C(CS)C(=[C:1]=[O:2])CC1.[BrH:3]
bonds: broken C1–Br3, O2–H4; formed Br3–H4
barrier: 1.84 ± 0.04 eV
reaction energy: 0.64 ± 0.03 eV

reactant: CC(/C=C(/C)[NH:1]C)=[O:2]
product: C/C(=C/C(C)=[N:1]/C)[OH:2]
bonds: broken N1–H3; formed O2–H3
barrier: 0.32 ± 0.02 eV
reaction energy: 0.23 ± 0.02 eV

reactant: CC(/C=[C:2](/C)N[CH3:1])=[O:3]
product: C/C(=C/[C:2]1(C)N[CH2:1]1)[OH:3]
bonds: broken C1–H4; formed C1–C2, O3–H4
barrier: 2.95 ± 0.09 eV
reaction energy: 1.02 ± 0.02 eV

reactant: CC(/C=C(/C)[NH:2][CH3:1])=[O:3]
product: CC(/C=C(/C)[O:3][CH3:1])=[NH:2]
bonds: broken C1–N2; formed C1–O3
barrier: 3.47 ± 0.02 eV
reaction energy: 1.04 ± 0.02 eV

reactant: C1S[C:1]12C[S:2]2.CSO[CH:3]=[C:4]=O
product: CSO[C@@H:3]1[C@:1]2(CS2)C[S:2][C:4]1=O
bonds: broken C1–S2; formed C1–C3, S2–C4
barrier: 1.15 ± 0.03 eV
reaction energy: -3.01 ± 0.03 eV

reactant: C1[S:1][C:2]12C[S:3]2.CSOC=[C:4]=[O:5]
product: CSO/C=[C:4]1\[S:3]C[C-:2]2C[S+:1]2[O:5]1
bonds: broken C2–S3; formed S1–O5, S3–C4
barrier: 1.18 ± 0.04 eV
reaction energy: 0.68 ± 0.03 eV

reactant: C[C:3]1=[N:2]C1[BH2:1]
product: C[C@@H:3]1[C@H]2[BH:1][N:2]21
bonds: broken B1–H4; formed B1–N2, C3–H4
barrier: 1.39 ± 0.02 eV
reaction energy: -0.54 ± 0.02 eV

reactant: B[CH:1]1[N:2]=[C:3]1[CH3:4]
product: B[CH:1]=[C:3]=[N:2][CH3:4]
bonds: broken C1–N2, C3–C4; formed N2–C4
barrier: 2.14 ± 0.09 eV
reaction energy: -0.76 ± 0.02 eV

reactant: C=C([OH:1])[SiH2:2][C@H]1C[C@@H]1CCC
product: C=C1[O:1][Si@@H:2]1[C@H]1C[C@@H]1CCC.[H:3][H:4]
bonds: broken O1–H3, Si2–H4; formed O1–Si2, H3–H4
barrier: 2.81 ± 0.03 eV
reaction energy: 1.13 ± 0.03 eV

reactant: C=C(O)[SiH2][C@H:1]1[CH2:2][C@@H:3]1CCC
product: C=C(O)[SiH2]/[CH:1]=[CH:2]\[CH2:3]CCC
bonds: broken C1–C3, C2–H4; formed C3–H4
barrier: 3.01 ± 0.03 eV
reaction energy: -0.18 ± 0.03 eV